[1,2] hydrogen shift, calculated reaction energy and barrier (electronic energies, gas phase; closed-shell steps only; machine-learned potential)

reaction energy, barrier in kcal/mol
CCN(C=C=S)SC → CC[N+](=C=C[S-])SC: +16.8 ± 0.6, 39.0 ± 0.6
SC1=C(Br)OCCC1 → [S-]C1CCC[O+]=C1Br: +45.9 ± 0.6, 46.8 ± 0.6
CN(CN)P(Cl)C1BS1 → CN(CN)P(Cl)C1=[S+][BH2-]1: +22.2 ± 0.6, 53.3 ± 0.6
NC#CC#CO → [NH2+]=C=C=C=C[O-]: -0.1 ± 0.4, 56.2 ± 0.4
C[SiH2]OC1=CON1 → C[SiH2]OC1[C]ON1: +36.1 ± 0.5, 56.9 ± 0.5
F/C=C\C1CN1 → F/C=C\C1[CH-][NH2+]1: +52.0 ± 0.4, 66.4 ± 0.4
CC1CC(N)=CC=N1 → CC1=[NH+][CH-]C=C(N)C1: +28.4 ± 0.6, 67.2 ± 0.6
CN1C[C@H](N)[C@H](N)C1 → C[NH+]1[CH-]C(N)C(N)C1: +51.7 ± 0.6, 77.2 ± 0.6
B/C=C1\N=CCO1 → [BH2-]=CC1=[O+]C[C]N1: +27.3 ± 0.5, 79.3 ± 0.5
CC(=O)C1=CNC(C[SiH3])=NC1 → CC(=O)C1=CNC(C[SiH3])=[NH+][CH-]1: +45.4 ± 4.5, 82.5 ± 2.1
C=N[C@](C)(Br)[C@@](C)(Cl)CC → [CH]N[C@](C)(Br)[C@@](C)(Cl)CC: +39.9 ± 0.7, 87.0 ± 0.7
C=C/C=[O+]/C → C=C[C][OH+]C: +74.7 ± 0.2, 107.9 ± 0.2